Computed reactions, easiest found (gas phase, electronic energies; reactants and products apart; closed-shell steps only; from a machine-learned potential)

reaction, barrier, reaction energy (kcal/mol)
FCC#COC1=C2CC21>>FCC1=C2CC=C2O[C]1  20.6 ± 0.7  -35.7 ± 0.6
FCC#COC1=C2CC21>>C=C1C=C1OC#CCF  37.6 ± 0.6  -17.8 ± 0.6
FCC#COC1=C2CC21>>FCC#COC1=CC=C1  49.1 ± 0.6  -13.0 ± 0.6
FCC#COC1=C2CC21>>FC/C=C1\O[C@]12C1=C[C@@H]12  55.7 ± 0.7  -10.9 ± 0.6
CSC(=O)CO>>CSC1(O)CO1  56.1 ± 0.4  29.5 ± 0.4
CSC(=O)CO>>C=O.CS.[C-]#[O+]  56.6 ± 0.4  32.1 ± 0.4
CSC(=O)CO>>COC(=S)CO  63.9 ± 0.4  12.7 ± 0.4
CSC(=O)CO>>CS.O=C=CO  67.0 ± 0.4  49.0 ± 0.4
CSC(=O)CO>>CS/C(O)=C\O  72.1 ± 0.4  17.4 ± 0.4
CSC(=O)CO>>CSC(=O)C=O.[H][H]  97.8 ± 0.4  30.3 ± 0.4
CSC(=O)CO>>C=O.CSC=O  100.9 ± 0.4  24.8 ± 0.4
CC(C)c1ccc[nH]1.Oc1ccccc1>>CC(C)c1cccn1-c1ccccc1.O  80.6 ± 1.1  -4.9 ± 1.1
CC(=O)SCC#N>>CC(=S)OCC#N  61.6 ± 0.5  14.7 ± 0.5
CC(=O)SCC#N>>C=C(O)SCC#N  72.0 ± 0.5  20.1 ± 0.5
CC(=O)SCC#N>>C=C1OC(=N)CS1  74.3 ± 0.5  14.5 ± 0.5
CC(=O)SCC#N>>CC1(O)N=C=CS1  86.5 ± 0.5  71.5 ± 2.1
CC(=O)SCC#N>>CC=O.N#CC=S  118.9 ± 0.5  38.2 ± 0.5
COc1ccc[nH]1.O=CO>>COC1(OC=O)CC=CN1  18.1 ± 0.7  0.8 ± 0.7
COc1ccc[nH]1.O=CO>>CO[C@H]1NC=C[C@@H]1OC=O  40.0 ± 0.7  5.5 ± 0.7
COc1ccc[nH]1.O=CO>>COc1cccn1C=O.O  53.2 ± 0.7  1.6 ± 0.7
BC.O=[N+]([O-])c1ccc[nH]1>>C[BH-]1O[N+]([O-])=C2C=CC[NH+]12  26.4 ± 0.7  -33.3 ± 0.7
BC.O=[N+]([O-])c1ccc[nH]1>>BCC1C=CN/C1=[N+](\[O-])O  47.3 ± 2.1  10.2 ± 0.7